Isomers, calculated energies in kcal/mol (gas phase, no zero-point energy; best shapes found; from a machine-learned potential)

CC(=O)C(F)C#N  0.0
C/C(O)=C(\F)C#N  3.7 ± 0.5
C=C(O)C(F)C#N  10.1 ± 0.5
C/C(=C\F)OC#N  25.5 ± 0.5
CC(=O)N=C=CF  26.4 ± 0.5
CC(=O)C1(F)C=N1  29.0 ± 0.5

C=C(CC)C(O)NC=O  0.0
CC[C@@]1(C)O[C@H]1NC=O  9.1 ± 0.6
CC/C(=C\O)COC=N  18.4 ± 0.6

N=CCOC(=O)ON  0.0
N/C=C/OC(=O)ON  2.7 ± 0.6
NOC1(O)N=CCO1  3.9 ± 0.6

CC(C)=C(C)/C=C\F  0.0
C=C(C)/C(C)=C\CF  0.5 ± 0.6
CC1=CC(F)C1(C)C  2.1 ± 0.6
C[C@@H]1C[C@]1(C)/C=C\F  8.8 ± 0.6

CC#CC(=S)N1CCNC1  0.0
CC=C=C([S-])[N+]1=CCNC1  28.1 ± 0.7
C=CC1=C(N2CCNC2)S1  29.4 ± 0.7

C=CC(=N)NCF  0.0
C=C/C(N)=N\CF  2.8 ± 0.5
CC1N=C1NCF  23.3 ± 0.5
C=C=C(N)NCF  25.3 ± 0.5
C/C=C([NH-])\[NH+]=C/F  59.5 ± 2.1

COC(C=O)C/N=C1/CS1  0.0
CO[C@@H]1CN=C2CO[C@H]1S2  14.4 ± 0.8
COC1=CON(C(C)=S)C1  15.3 ± 0.8
C=C1S[C@@H]2ON1C[C@H]2OC  15.7 ± 0.8
C=C=[N+]([O-])CC(C=S)OC  64.0 ± 0.8

O=CC1CCN=C(F)N1  0.0
OCC1=NC(F)=NCC1  6.2 ± 0.6
OCC1=CCNC(F)=N1  6.8 ± 0.6
O/C=C1\CCN=C(F)N1  8.3 ± 0.6
OCC1CC=NC(F)=N1  9.3 ± 0.6
OC[C@@]12C[C@@H]1NC(F)=N2  21.3 ± 0.6
OC[C@@]12CC=N[C@]1(F)N2  29.2 ± 0.6
OC[C@@H]1N=C(F)N2C[C@H]12  29.8 ± 0.6
C=N/C(F)=N\C(=C)CO  35.2 ± 0.6

CN/C(F)=C1/[C@@H](C)NO[C@@H]1Br  0.0
CNC(F)C(=C\Br)/C(C)=N/O  1.6 ± 0.8
C[C@@H]1/C(=C/Br)[C@H](F)N(C)N1O  17.0 ± 0.8
CN[C@@H](F)/C(=C\Br)[C@@H](C)N=O  21.1 ± 0.8

O=C1CCCC(F)(F)C1  0.0
O=C1CCC(F)(CF)C1  12.1 ± 0.6
O=C1C[C@@H](CF)[C@@H](F)C1  13.9 ± 0.6
OC1=CC(F)(CF)CC1  21.5 ± 0.6
OC1=CCC(F)(CF)C1  23.8 ± 0.6